Lowest calculated barriers found (gas phase, no zero-point energy; products apart; closed-shell steps only; machine-learned potential, ±2 kJ/mol)

C=CC(CCC)C(=O)NC
- C=CC(CCC)/C(O)=N\C: reaction energy 62 kJ/mol, Ea = 204 kJ/mol  ([1,3] hydrogen shift)
- C=CCCCC.CN=C=O: reaction energy 81 kJ/mol, Ea = 362 kJ/mol

* * *

CPSCC(C)=O
- CC1CSP(C)O1: reaction energy -75 kJ/mol, Ea = 252 kJ/mol
- CC(=O)C=S.CP: reaction energy 164 kJ/mol, Ea = 260 kJ/mol
- CPS/C=C(\C)O: reaction energy 38 kJ/mol, Ea = 274 kJ/mol  ([1,3] hydrogen shift)
- C=P.CC(=O)CS: reaction energy 169 kJ/mol, Ea = 294 kJ/mol
- C=C(O)CSPC: reaction energy 54 kJ/mol, Ea = 303 kJ/mol  ([1,3] hydrogen shift)
- C.O=C1CPSC1: reaction energy 16 kJ/mol, Ea = 408 kJ/mol  (loss of methane)